Computed reactions, easiest found (electronic energies, gas phase; reactants and products apart; closed-shell steps only)

Start: C=CCC(S)=C(C)C
→ C=C(C)[C@]1(S)C[C@@H]1C: ΔE = +5.2 ± 0.6 kcal/mol, barrier 43.4 ± 0.6 kcal/mol
→ CC(C)=C1CCCS1: ΔE = -21.1 ± 0.6 kcal/mol, barrier 54.8 ± 2.1 kcal/mol
→ C#C.C=C(S)C(C)C: ΔE = +40.4 ± 0.6 kcal/mol, barrier 72.8 ± 0.6 kcal/mol
→ C=CC=C=C(C)C.S: ΔE = +28.8 ± 0.6 kcal/mol, barrier 78.8 ± 0.6 kcal/mol
→ CC1=C(S)CC(C)C1: ΔE = -20.8 ± 0.6 kcal/mol, barrier 89.2 ± 0.6 kcal/mol

* * *

Start: C1=NN[C@H]2OCC[C@@H]12
→ OCCC1C=NN=C1: ΔE = +11.8 ± 0.6 kcal/mol, barrier 58.6 ± 0.6 kcal/mol
→ OCCc1cn[nH]c1: ΔE = -13.0 ± 0.6 kcal/mol, barrier 70.7 ± 0.6 kcal/mol
→ C1=C\[N-]/[NH+]=C/OCC/1: ΔE = +65.2 ± 0.6 kcal/mol, barrier 71.1 ± 0.7 kcal/mol
→ N=N/C=C1/CCOC1: ΔE = +24.6 ± 0.6 kcal/mol, barrier 81.1 ± 0.6 kcal/mol
→ [C-]#[N+]NC1CCCO1: ΔE = +31.6 ± 0.6 kcal/mol, barrier 82.8 ± 0.6 kcal/mol
→ C=COC1C=CNN1: ΔE = +28.9 ± 0.6 kcal/mol, barrier 83.2 ± 0.6 kcal/mol
→ N=NCC1=COCC1: ΔE = +25.1 ± 0.6 kcal/mol, barrier 84.1 ± 0.6 kcal/mol
→ N=CC1CCOC1=N: ΔE = -13.8 ± 0.6 kcal/mol, barrier 87.2 ± 2.1 kcal/mol

* * *

Start: C/C=C(/F)S
→ CC=C=S.F: ΔE = +11.2 ± 0.3 kcal/mol, barrier 48.2 ± 0.3 kcal/mol
→ CCC(F)=S: ΔE = -10.8 ± 0.3 kcal/mol, barrier 50.1 ± 0.4 kcal/mol
→ C=CC(F)=S.[H][H]: ΔE = +25.2 ± 0.3 kcal/mol, barrier 52.1 ± 0.3 kcal/mol
→ CC#CS.F: ΔE = +22.7 ± 0.4 kcal/mol, barrier 71.8 ± 0.3 kcal/mol

* * *

Start: COC1(C)CN1.N=C1CC1=S
→ CO[C@]1(C)N[C@H]1SC1=C(N)C1: ΔE = -21.9 ± 0.8 kcal/mol, barrier 40.8 ± 0.9 kcal/mol

* * *

Start: CC1NCC(F)=C1Cl
→ C=C/C(Cl)=C(/F)CN: ΔE = +8.5 ± 0.6 kcal/mol, barrier 70.2 ± 0.6 kcal/mol
→ C/C=N/C/C(F)=C/Cl: ΔE = +9.2 ± 0.6 kcal/mol, barrier 73.2 ± 0.6 kcal/mol
→ C=NC(C)/C(Cl)=C/F: ΔE = +13.6 ± 0.6 kcal/mol, barrier 80.3 ± 0.6 kcal/mol
→ C.Fc1c[nH]cc1Cl: ΔE = -0.4 ± 0.6 kcal/mol, barrier 81.4 ± 0.6 kcal/mol

* * *

Start: C[C@]1(C(=N)F)N[C@@H]1N
→ C/C(NC=[NH2+])=C(/[NH-])F: ΔE = +10.0 ± 0.6 kcal/mol, barrier 45.6 ± 0.6 kcal/mol
→ CC(N)(C=N)C(=N)F: ΔE = -10.7 ± 0.6 kcal/mol, barrier 50.9 ± 0.6 kcal/mol
→ C/C([NH2+]C=N)=C(/[NH-])F: ΔE = +30.2 ± 0.6 kcal/mol, barrier 58.3 ± 0.6 kcal/mol
→ CC(=N)C(N)C(=N)F: ΔE = -12.8 ± 0.6 kcal/mol, barrier 62.3 ± 0.6 kcal/mol
→ CC1(C(=N)F)C=N1.N: ΔE = +27.6 ± 0.6 kcal/mol, barrier 64.2 ± 0.6 kcal/mol
→ C/C(C(=N)N)=C(/N)F: ΔE = -22.6 ± 0.6 kcal/mol, barrier 77.6 ± 2.1 kcal/mol

* * *

Start: ClP1O[C@H]2CC[C@]1(Cl)P2
→ ClC12CCC3O[PH]1(Cl)P32: ΔE = +32.3 ± 0.7 kcal/mol, barrier 39.5 ± 0.6 kcal/mol
→ OP(Cl)C1(Cl)CC=CP1: ΔE = -0.1 ± 0.6 kcal/mol, barrier 49.1 ± 0.7 kcal/mol
→ ClPOC1CC=C(Cl)P1: ΔE = +21.4 ± 0.6 kcal/mol, barrier 55.0 ± 0.7 kcal/mol
→ ClP1[C@@H]2CC[C@@]1(Cl)PO2: ΔE = +6.0 ± 0.6 kcal/mol, barrier 61.8 ± 0.7 kcal/mol
→ ClP[C@@]12CC[C@@H]1OP2Cl: ΔE = +12.3 ± 0.6 kcal/mol, barrier 72.8 ± 0.7 kcal/mol

* * *

Start: CC[C@]12CC=C(O)[C@H]1N2
→ C=C/C(O)=C\C(=N)CC: ΔE = -2.2 ± 0.6 kcal/mol, barrier 48.1 ± 2.1 kcal/mol
→ CCC1C=CC(O)=CN1: ΔE = -7.0 ± 0.6 kcal/mol, barrier 58.9 ± 0.6 kcal/mol
→ CC[C@]12CC[C@]3(O)[C@@H]1N23: ΔE = +9.6 ± 0.6 kcal/mol, barrier 60.6 ± 0.7 kcal/mol
→ CCC1=NCC(O)=CC1: ΔE = -16.6 ± 0.6 kcal/mol, barrier 68.4 ± 0.6 kcal/mol
→ CCC1(CC=C=O)CN1: ΔE = +12.4 ± 0.6 kcal/mol, barrier 85.3 ± 0.6 kcal/mol
→ C=C[C@]1(O)[C@H]2[C@@H](CC)N21: ΔE = +34.5 ± 0.6 kcal/mol, barrier 94.5 ± 0.7 kcal/mol